Calculated reaction energies (electronic energies, gas phase; reactants and products apart; closed-shell steps only; from a machine-learned potential)

product, reaction energy (kcal/mol)

# C/C=C(\P)OCO
C=O.CCC(=O)P	2.5 ± 0.5  (loss of formaldehyde)
C/C=C(/O)P.C=O	13.3 ± 0.5  (loss of formaldehyde)
CC=C=P.OCO	19.3 ± 0.5
C[C@@H]1OCO[C@H]1P	-9.2 ± 0.5

---

# BrC1=CCS1.CP(O)C#CF
CP(O)/C=C(\F)C1(Br)C=CS1	-50.6 ± 0.8  (addition)
CP(C#CF)OC1(Br)CCS1	-20.9 ± 0.8  (addition)

---

# CCN=N
CC.N#N	-53.8 ± 0.3  (loss of ethane)
CC=[N+]=[N-].[H][H]	30.7 ± 0.3  (loss of hydrogen)
C/C=[NH+]/[NH-]	18.4 ± 0.3  ([1,2] hydrogen shift)
C.C=[N+]=[N-]	14.8 ± 0.3  (loss of methane)

---

# CC#CC1C=C1ON
CC#C/C=C\[C]ON	-0.2 ± 0.6  (ring opening)
C=C=C=CC(=C)ON	-29.0 ± 0.6
CC#C[C@@H]1C[C@@]12NO2	-16.0 ± 0.6

---

# CN1[PH]2=CC12CN.OCC1=C2CP12
NCC12C=[PH]1N2CC1CP=C1CO	-68.2 ± 0.9
CN1P[C@@H](OCC2=C3CP23)[C@@H]1CN	-14.4 ± 0.9

---

# CC(F)CCC(C)(C)N
C=CCCC(C)(C)N.F	17.2 ± 0.6  (loss of hydrogen fluoride)
C/C=C/CC(C)(C)N.F	13.6 ± 0.6  (loss of hydrogen fluoride)
C=C(C)CCC(C)F.N	15.6 ± 0.6  (loss of ammonia)
CC(C)=N.CCC(C)F	14.5 ± 0.6
C.C/C(N)=C\CC(C)F	16.3 ± 0.6  (loss of methane)